[1,3] hydrogen shift: 15 computed examples (electronic energies, gas phase; closed-shell steps only)

(reaction energy, barrier; eV)
C/C=C/OC(N)=O → C/C=C/OC(=N)O: 0.87 ± 0.02, 2.28 ± 0.02
CN(C[SiH3])C(=O)CB(O)O → CN(C[SiH3])/C(O)=C/B(O)O: 0.74 ± 0.03, 2.66 ± 0.03
O=S1(=O)C=CCC1 → O=S1(O)=C=CCC1: 2.45 ± 0.02, 3.15 ± 0.02
O=S1(=O)CCC=C1Br → O=S1(O)=CCC=C1Br: 1.89 ± 0.02, 2.82 ± 0.02
O=C=C1CC=CC1O → O=CC1=C(O)C=CC1: -0.90 ± 0.01, 2.76 ± 0.02
CN(C[SiH3])C(=O)CS(C)=O → CN(C[SiH3])/C(O)=C\S(C)=O: 1.10 ± 0.03, 2.50 ± 0.03
CC(=O)NCN(C)C(C)=O → C=C(O)NCN(C)C(C)=O: 1.13 ± 0.03, 2.92 ± 0.03
C=CCC(=O)N(C)Cc1ccc(N)cc1 → C=CCC(=O)N(C)CC1=CCC(=N)C=C1: 1.14 ± 0.05, 3.48 ± 0.05
COCCN(C)C(=O)CS(C)=O → [CH2-][S+](O)CC(=O)N(C)CCOC: 1.25 ± 0.04, 2.54 ± 0.04
CSCC(=O)N(C)CS → CS/C=C(\O)N(C)CS: 0.74 ± 0.03, 2.88 ± 0.03
C/N=C(/SC)C(=O)PC → C/N=C(SC)\C(O)=P/C: 0.26 ± 0.03, 2.16 ± 0.03
C#CCC(=O)N(C)C → C#C/C=C(/[O-])[NH+](C)C: 1.10 ± 0.02, 2.91 ± 0.02
CC(=O)N(C)CS → CC(=O)[NH+](C)C[S-]: 1.55 ± 0.02, 1.82 ± 0.02
[BH3-][NH+](C(C)=O)S(C)=O → [BH3-]/[N+](=C(/C)O)S(C)=O: -0.36 ± 0.02, 2.08 ± 0.03
CN(C)C(=O)COC(F)(F)F → C[NH+](C)/C([O-])=C/OC(F)(F)F: 1.62 ± 0.03, 2.98 ± 0.03